Calculated reaction energies (gas phase, no zero-point energy; relative to separate molecules; ±0.8 kcal/mol)

{
 "reactant": "FC1=C(Br)CC1.OC1=C(F)CO1",
 "reactions_kcal_mol": [
  {
   "product": "O=C1OC[C@]1(F)[C@@]1(F)CC[C@@H]1Br",
   "reaction_energy": -69.5,
   "type": "addition"
  },
  {
   "product": "O=C1OC[C@]1(F)[C@@]1(Br)CC[C@@H]1F",
   "reaction_energy": -69.3,
   "type": "addition"
  },
  {
   "product": "O=C1OC[C@]1(F)[C@]1(Br)CC[C@H]1F",
   "reaction_energy": -68.8,
   "type": "addition"
  }
 ]
}